Easiest reactions found, calculated (electronic energies, gas phase; relative to separate molecules; products apart, ions in contact; closed-shell steps only; machine-learned potential, ±0.7 kcal/mol)

**C=C[C@](C)(CCN)[C@@H](F)CC**

| product | reaction energy (kcal/mol) | barrier (kcal/mol) |
|---|---|---|
| CCC(F)C1(C)CCNCC1 | -17.7 | 58.9 |
| CC[C@H](F)[C@@]1(C)CCN[C@@H]1C | -15.5 | 59.7 |

**CC(=N)SN.O=C=CCC=O**

| product | reaction energy (kcal/mol) | barrier (kcal/mol) |
|---|---|---|
| CC(=[NH2+])SN.[O-]c1ccco1 | -4.4 | 21.8 |
| C=C(NC(=O)CCC=O)SN | -28.7 | 41.6 |
| CC(=N)SNC(=O)CCC=O | -37.4 | 41.6 |

**CN1CCC2=C(C2)N1C**

| product | reaction energy (kcal/mol) | barrier (kcal/mol) |
|---|---|---|
| C=C1C/C1=N\C.C=NC | -0.8 | 30.5 |

**C=C=NC(F)F.OC1C=C1CS**

| product | reaction energy (kcal/mol) | barrier (kcal/mol) |
|---|---|---|
| C/C(=N/C(F)F)OC1C=C1CS | -37.8 | 39.8 |

**CO[C@](O)(S)[C@@H](Br)CPC**

| product | reaction energy (kcal/mol) | barrier (kcal/mol) |
|---|---|---|
| COC(=O)C(Br)CPC.S | -3.7 | 30.6 |
| COC(=S)C(Br)CPC.O | 3.9 | 36.9 |
| CO.CPCC(Br)C(O)=S | 9.1 | 40.5 |
| CO.CPCC(Br)C(=O)S | 7.2 | 41.4 |

**NCOCOCOO**

| product | reaction energy (kcal/mol) | barrier (kcal/mol) |
|---|---|---|
| C=N.OCOCOO | 16.3 | 52.9 |
| NCOCOC(O)O | -70.7 | 55.0 |
| CN.O=COCOO | -6.5 | 65.2 |
| C=O.NCOCOO | 10.9 | 73.8 |

**C=C(NN)C1(C)CNC(N)=N1**

| product | reaction energy (kcal/mol) | barrier (kcal/mol) |
|---|---|---|
| C/C(=[NH+]\[NH-])C1(C)CNC(N)=N1 | 9.6 | 43.4 |
| C=C(NN)C1(C)C[NH2+]C(=N)[N-]1 | 35.1 | 59.8 |

**C=N/C(C)=C1/CSC(O)C1**

| product | reaction energy (kcal/mol) | barrier (kcal/mol) |
|---|---|---|
| CC1=NC[C@]12CS[C@H](O)C2 | -0.3 | 36.8 |
| C=N/C(C)=C(/CS)CC=O | 8.9 | 46.4 |
| C=NC(C)C(=C)CSC=O | 7.0 | 57.3 |
| C=N/C(C)=C1\C=CSC1.O | 8.3 | 65.8 |
| C/N=C(\C)C1=CC(O)SC1 | -5.9 | 68.2 |